Partners for OCc1ccc[nH]1: lowest computed barriers found (gas phase, electronic energies; reactants and products apart; ±0.6 kcal/mol)

- methylborane → CBC1(CO)CC=CN1 (barrier 10.7 kcal/mol, reaction energy -7.5 kcal/mol)
- phosphaethene → OC[C@]12C=C[C@H](N1)PC2 (barrier 12.3 kcal/mol, reaction energy -13.8 kcal/mol)
- nitrone → CN1C[C@H]2NC(CO)=C[C@H]2O1 (barrier 23.1 kcal/mol, reaction energy -9.3 kcal/mol)
- silane → [H][H].[SiH3]OCc1ccc[nH]1 (barrier 35.8 kcal/mol, reaction energy -15.2 kcal/mol)
- pyridine → OCC1=C[C@H]2[C@@H]3C=C[C@@H](N=C3)[C@H]2N1 (barrier 42.1 kcal/mol, reaction energy +16.7 kcal/mol)